Calculated relative energies of isomers, kJ/mol (electronic energies, gas phase; best shapes found; machine-learned potential)

| isomer | energy |
|---|---|
| C=CC1CCON1C(=O)OC | 0 |
| CO/C1=N\OCC/C=C/CO1 | 163 ± 3 |
| C=C=CCCO/N=C(/O)OC | 174 ± 3 |
| C=[C-]C1CCO[NH+]1C(=O)OC | 340 ± 3 |

---

| isomer | energy |
|---|---|
| C=CP1CCCNO1 | 0 |
| CC1N2CCCP1O2 | 3 ± 2 |
| C=CP(CC)ON=C | 28 ± 2 |
| C=CCNO/P=C\C | 78 ± 2 |
| C=C=PCCCNO | 149 ± 2 |
| C/C=[P+]1/CCC[N-]O1 | 206 ± 9 |

---

| isomer | energy |
|---|---|
| CC(=N)C(C)ON | 0 |
| C=C(N)C(C)ON | 16 ± 2 |
| C[C@H]1ON[C@]1(C)N | 24 ± 2 |

---

| isomer | energy |
|---|---|
| O=C(C=S)C(C=S)(CBr)NO | 0 |
| O[C@]1(C=S)ON[C@]1(C=S)CBr | 29 ± 3 |
| O=[NH+]C(C=S)(CBr)/C(O)=C/[S-] | 81 ± 9 |
| O=[NH+]C(C=S)(CBr)/C(O)=C\[S-] | 87 ± 9 |

---

| isomer | energy |
|---|---|
| C[SiH2]C(C)(C=O)CC=S | 0 |
| C[SiH2][C@@H]1C[C@@H](SC=O)C1 | 1 ± 3 |
| C[SiH2][C@@]1(C=O)C[C@H](S)C1 | 10 ± 3 |
| C[SiH2][C@@]12COS[C@@H](C1)C2 | 81 ± 3 |

---

| isomer | energy |
|---|---|
| CC(C/C(N)=N/C=O)NN=O | 0 |
| CC(CC(=N)NC=O)/N=N\O | 2 ± 3 |
| CC(CC(=N)NC=O)NN=O | 11 ± 3 |
| CC(CC(=N)/N=C/O)NN=O | 49 ± 3 |
| CC(N)CC(=N)N(C=O)N=O | 72 ± 3 |
| CC1CC(=N)N(C=O)N(O)N1 | 111 ± 3 |
| CC(CC#N)NN(O)/N=C/O | 153 ± 3 |